Computed reactions, easiest found (gas phase, electronic energies; products apart, ions in contact; closed-shell steps only)

reaction, reaction energy, barrier (kJ/mol)
OC#C[SiH]1CCC=N1>>[O-]C#C[SiH]1CCC=[NH+]1,-27 ± 2,75 ± 2
OC#C[SiH]1CCC=N1>>CC/C=N\[SiH]=C=C=O,+20 ± 2,205 ± 2
OC#C[SiH]1CCC=N1>>O=C=C1N2CCC[SiH]12,+64 ± 2,232 ± 2
OC#C[SiH]1CCC=N1>>O=C=C[SiH]1CCC=N1,-131 ± 2,249 ± 2
O=C(Br)N1CCC1=S>>C=C.O=C(Br)N=C=S,+82 ± 2,232 ± 2
O=C(Br)N1CCC1=S>>O=C=NCCC#[S+].[Br-],+251 ± 9,274 ± 9
O=C(Br)N1CCC1=S>>O=C=NC(=S)CCBr,-34 ± 2,294 ± 2
O=C(Br)N1CCC1=S>>O=C(Br)N1CC=C1S,+70 ± 2,302 ± 2